[2+2] cycloaddition, calculated barrier and reaction energy (electronic energies, gas phase; relative to separate molecules)

barrier, reaction energy in kcal/mol
C=C(N)C(=N)N.O=C=C1OCO1 → C=C(N)C1(N)NC(=O)C12OCO2: -1.9 ± 0.8, -52.4 ± 0.8
BC(=C=S)NC.C=C(C)N(C)P → B/C(NC)=C1/CC(C)(N(C)P)S1: 6.2 ± 0.8, -25.4 ± 0.8
C=C1N(N)P1C.SCC1=CS1 → CP1N(N)C12C[S+]1[C-](CS)C12: 13.8 ± 0.8, -14.1 ± 0.8
C=C/C=C\Cl.C=NC#CC=O → C=C[C@H]1C(C=O)=C(N=C)[C@H]1Cl: 35.3 ± 2.2, -38.0 ± 0.8